Computed reactions, easiest found (gas phase, electronic energies; products apart; closed-shell steps only; machine-learned potential, ±4 kJ/mol)

C=CC[C@H]1C(=O)NC(=O)[C@@H]1CC(=O)O

| product | reaction energy (kJ/mol) | barrier (kJ/mol) |
|---|---|---|
| C=CC[C@H]1C(=O)N=C(O)[C@@H]1CC(=O)O | 78 | 248 |
| C=CCOC1=CC(CC(=O)O)C(=O)N1 | 146 | 250 |
| C=CCC1C(=O)NC2=C1CC(O)(O)O2 | 182 | 261 |

---

O=C1NC(=O)[C@@H](C(F)(F)F)[C@H]1[SiH3]

| product | reaction energy (kJ/mol) | barrier (kJ/mol) |
|---|---|---|
| O=C1N=C(O)[C@@H](C(F)(F)F)[C@H]1[SiH3] | 68 | 231 |
| O=C=NC(=O)C(C[SiH3])C(F)(F)F | 75 | 446 |
| O=C=NC(=O)C([SiH3])CC(F)(F)F | 54 | 464 |

---

COC(=O)[C@H]1C(=O)NC(=O)[C@@H]1NC(C)=O

| product | reaction energy (kJ/mol) | barrier (kJ/mol) |
|---|---|---|
| COC(=O)[C@H]1C(O)=NC(=O)[C@@H]1NC(C)=O | 64 | 233 |
| C=C=O.COC(=O)[C@H]1C(=O)NC(=O)[C@@H]1N | 176 | 326 |
| COC(=O)CC(=O)NC(=O)/C=N\C(C)=O | 150 | 442 |
| COC(=O)CC(NC(C)=O)C(=O)N=C=O | 74 | 456 |

---

Nc1ccc([C@H]2C(=O)NC(=O)[C@H]2C(F)F)cc1

| product | reaction energy (kJ/mol) | barrier (kJ/mol) |
|---|---|---|
| Nc1ccc([C@H]2C(O)=NC(=O)[C@H]2C(F)F)cc1 | 63 | 234 |
| N=C1C=CC([C@H]2C(=O)NC(=O)[C@H]2C(F)F)=CC1 | 119 | 383 |